Calculated barriers (gas phase, no zero-point energy; relative to separate molecules; closed-shell steps only; machine-learned potential)

Start: C/C(=C/N)C(C)S
- C/C=C(/C)C=N.S: barrier 1.57 ± 0.02 eV
- C[C@@H](S)[C@@H](C)C=N: barrier 1.70 ± 0.02 eV
- C.C/C(C=N)=C\S: barrier 2.89 ± 0.02 eV
- C/C(=C/N)CCS: barrier 3.59 ± 0.02 eV

Start: N#CCCC(N)=O
- N#CCCC(=N)O: barrier 2.04 ± 0.02 eV
- N#C[C@@H]1C[C@@]1(N)O: barrier 2.69 ± 0.02 eV
- N#CC/C=C(\N)O: barrier 2.75 ± 0.02 eV
- N.N#CCC=C=O: barrier 3.29 ± 0.02 eV
- N=C1CCC(=O)N1: barrier 3.41 ± 0.02 eV
- N=C1CCC(=N)O1: barrier 3.49 ± 0.02 eV
- CCC#N.N=C=O: barrier 3.78 ± 0.02 eV
- NC(=O)CC1C=N1: barrier 3.88 ± 0.09 eV
- N=C=CCC(N)=O: barrier 4.10 ± 0.02 eV

Start: CN(C)c1cc(CC(=O)O)no1
- Cc1cc(N(C)C)on1.O=C=O: barrier 3.28 ± 0.04 eV
- C[N+](C)=C1CC(/C=C(\[O-])O)=NO1: barrier 3.47 ± 0.04 eV
- CN(C)c1cc(CO)no1.[C-]#[O+]: barrier 4.69 ± 0.04 eV

Start: CO/C(C#N)=N/C(C)O
- CC=O.COC(=N)C#N: barrier 2.21 ± 0.03 eV
- COC1=NC(C)OC1=N: barrier 2.71 ± 0.03 eV
- C=C/N=C(\C#N)OC.O: barrier 3.16 ± 0.03 eV
- COC1=NC(C)(O)N[C]1: barrier 3.17 ± 0.03 eV
- CN=C=C(/N=C/O)OC: barrier 3.35 ± 0.09 eV

Start: C=NC1(S)CS1.CC1=C([SiH3])B1
- CC12CNC3(S)C[S+]3[BH-]1C2=[SiH2]: barrier 1.80 ± 0.04 eV

Start: COC(C=O)CCCl
- C=O.O/C=C/CCCl: barrier 2.59 ± 0.02 eV
- C=CC(C=O)OC.Cl: barrier 2.69 ± 0.02 eV
- C=CCl.CO/C=C/O: barrier 2.73 ± 0.02 eV
- CO/C(=C/O)CCCl: barrier 3.16 ± 0.02 eV
- C=O.ClCCC1CO1: barrier 3.63 ± 0.02 eV